Reactions found by calculation (gas phase, electronic energies; reactants and products apart; closed-shell steps only)

reactant: C[C:3](C)(C)[CH2:2]S[CH3:1]
product: C[CH:3](C)C.[S+](=[CH2:1])[CH2-:2]
bonds: broken C1–H4, C2–C3; formed C3–H4
reaction energy: 57.7 ± 0.5 kcal/mol
barrier: 88.4 ± 2.1 kcal/mol

reactant: C[S:2][CH2:1][C:3](C)(C)[CH3:4]
product: C[S:2][C:3](C)(C)[CH2:1][CH3:4]
bonds: broken C1–S2, C3–C4; formed C1–C4, S2–C3
reaction energy: -0.1 ± 0.5 kcal/mol
barrier: 93.1 ± 0.5 kcal/mol

reactant: C[C@H]1C[C@H:1]([CH3:2])[S:3]S1
product: CC(C[CH:1]=[CH2:2])S[SH:3]
bonds: broken C1–S3, C2–H4; formed S3–H4
reaction energy: 17.8 ± 0.5 kcal/mol
barrier: 57.7 ± 2.1 kcal/mol

reactant: C[C@@H]1S[S:3][C@@H:1](C)[CH2:2]1
product: CC(S[SH:3])/[CH:2]=[CH:1]\C
bonds: broken C1–S3, C2–H4; formed S3–H4
reaction energy: 15.2 ± 0.5 kcal/mol
barrier: 64.2 ± 2.1 kcal/mol

reactant: C[C@@H]1S[S:3][C@@H:1](C)[CH2:2]1
product: CC(S[SH:3])/[CH:2]=[CH:1]/C
bonds: broken C1–S3, C2–H4; formed S3–H4
reaction energy: 14.8 ± 0.5 kcal/mol
barrier: 67.0 ± 2.1 kcal/mol

reactant: C[C@H]1C[C@H:2]([CH3:1])[S:3]S1
product: CC1C[CH2:2][CH2:1][S:3]S1
bonds: broken C1–H4, C2–S3; formed C1–S3, C2–H4
reaction energy: -3.6 ± 0.5 kcal/mol
barrier: 87.5 ± 0.5 kcal/mol

reactant: CN[C@@:1]1(CN)[O:2][CH2:3][C@@:4]1(C)O
product: CN[C:1](CN)=[O:2].C[C:4](O)=[CH2:3]
bonds: broken C1–C4, O2–C3
reaction energy: -13.8 ± 0.7 kcal/mol
barrier: 74.9 ± 0.7 kcal/mol

reactant: CN[C@@]1(CN)O[CH2:1][C@@:2]1(C)[OH:3]
product: CNC1(CN)O[CH:1]=[C:2]1C.[OH2:3]
bonds: broken C1–H4, C2–O3; formed O3–H4
reaction energy: 16.9 ± 0.7 kcal/mol
barrier: 81.7 ± 0.7 kcal/mol

reactant: C[C:1](=O)[N:2]1SS1.C[NH:3]OCCO
product: C[C:1](=O)[N:3](C)OCCO.S1S[NH:2]1
bonds: broken C1–N2, N3–H4; formed C1–N3, N2–H4
reaction energy: -5.3 ± 0.8 kcal/mol
barrier: 35.5 ± 0.9 kcal/mol

reactant: C[C:1](N1SS1)=[O:2].C[NH:3]OCCO
product: C[C:1](N1SS1)([OH:2])[N:3](C)OCCO
bonds: broken N3–H4; formed C1–N3, O2–H4
reaction energy: -8.1 ± 0.9 kcal/mol
barrier: 36.4 ± 0.9 kcal/mol

reactant: CNOCC[OH:3].C[C:1](=O)[N:2]1SS1
product: CNOCC[O:3][C:1](C)=O.S1S[NH:2]1
bonds: broken C1–N2, O3–H4; formed C1–O3, N2–H4
reaction energy: -7.8 ± 0.8 kcal/mol
barrier: 38.4 ± 0.8 kcal/mol

reactant: C[C@@]1(C[NH2:1])[C@@](C)(CN)[SiH2:3][CH2:2]1
product: CC1([CH3:2])C[NH:1][SiH2:3]C1(C)CN
bonds: broken N1–H4, C2–Si3; formed N1–Si3, C2–H4
reaction energy: -29.8 ± 0.7 kcal/mol
barrier: 40.5 ± 0.7 kcal/mol

reactant: CC(C(CF)=[C:2]=S)=[CH2:1]
product: CC1=C(CF)[C:2](=S)[CH2:1]1
bonds: formed C1–C2
reaction energy: -1.5 ± 0.6 kcal/mol
barrier: 30.6 ± 0.6 kcal/mol

reactant: C[C:2](=[CH2:1])[C:3](CF)=[C:4]=S
product: C[C@:2]12[CH2:1][C@@:3]1(CF)[C:4]2=S
bonds: formed C1–C3, C2–C4
reaction energy: 18.9 ± 0.6 kcal/mol
barrier: 68.5 ± 0.6 kcal/mol